Calculated barriers for different R in [R]C(C=C)SC=C (electronic energies, gas phase; closed-shell steps only; lowest routes found; machine-learned potential, ±0.6 kcal/mol)

R = ethyl: C=CSC(C=C)CC → CCC1=CCCCS1

barrier, reaction energy (kcal/mol)
R = carbamoyl, 57, -28
R = formyl, 57, -29
R = isopropenyl, 58, -27
R = dimethylamino, 58, -26
R = propynyl, 59, -28
R = cyano, 59, -28
R = amino, 59, -26
R = methylsulfinyl, 62, -25
R = trifluoromethyl, 62, -25
R = methoxymethyl, 62, -25
R = ethyl, 62, -25
R = cyanomethyl, 62, -26
R = hydroxy, 63, -26
R = acetoxy, 63, -23
R = chloro, 63, -25
R = bromo, 63, -24
R = acetamido, 64, -23
R = H, 64, -24
R = trifluoromethoxy, 64, -24